Lowest calculated barriers found (electronic energies, gas phase; reactants and products apart)

C=C=C(O)[SiH3].N/C=N/CN
1. N/C=N/C(N)C/C=C(\O)[SiH3]; activation energy 147 ± 3 kJ/mol, reaction energy -192 ± 3 kJ/mol  (addition)

S=C1SC=C1Cl
1. S=C=C(Cl)C=S; activation energy 39 ± 2 kJ/mol, reaction energy +12 ± 2 kJ/mol  (ring opening)
2. C#CCl.S=C=S; activation energy 273 ± 2 kJ/mol, reaction energy +58 ± 2 kJ/mol  (retro-[2+2] cycloaddition)
3. S=C1S/C1=C/Cl; activation energy 310 ± 2 kJ/mol, reaction energy +35 ± 2 kJ/mol

C=C(CSC)OC(C)=S
1. C=C(C)OC(C)=S.C=S; activation energy 185 ± 3 kJ/mol, reaction energy +105 ± 3 kJ/mol
2. CSCC(=O)CC(C)=S; activation energy 225 ± 3 kJ/mol, reaction energy -44 ± 3 kJ/mol  ([1,3] shift of a group)
3. C=C=CSC.CC(=O)S; activation energy 232 ± 3 kJ/mol, reaction energy +95 ± 3 kJ/mol
4. C=C=S.CSCC(C)=O; activation energy 256 ± 3 kJ/mol, reaction energy +70 ± 3 kJ/mol
5. C=C(S)OC(=C)CSC; activation energy 279 ± 3 kJ/mol, reaction energy +63 ± 3 kJ/mol  ([1,3] hydrogen shift)
6. CS/C=C1\CSC(C)O1; activation energy 283 ± 3 kJ/mol, reaction energy -24 ± 3 kJ/mol
7. CS/C=C1/CSC(C)O1; activation energy 296 ± 3 kJ/mol, reaction energy -22 ± 3 kJ/mol

CCN/C(C)=C(/O)SC
1. C.CC/N=C(\C)C(O)=S; activation energy 215 ± 9 kJ/mol, reaction energy -11 ± 3 kJ/mol  (loss of methane)
2. CCNC(C)=C=O.CS; activation energy 218 ± 3 kJ/mol, reaction energy +108 ± 3 kJ/mol  (loss of methanethiol)
3. CC/N=C(\C)C(O)SC; activation energy 250 ± 3 kJ/mol, reaction energy -24 ± 3 kJ/mol  ([1,3] hydrogen shift)

C=C(C)C(F)Br.N=C=C=NCCl
1. CC(C)(/C(C#N)=N/CCl)C(F)Br; activation energy 38 ± 4 kJ/mol, reaction energy -281 ± 4 kJ/mol  (addition)
2. C[C@@H](C/C(C#N)=N/CCl)[C@H](F)Br; activation energy 53 ± 4 kJ/mol, reaction energy -285 ± 4 kJ/mol  (addition)

C[C@@H]1N=C[C@H]2C[C@@H]12
1. C=C/C=C\N=C\C; activation energy 222 ± 9 kJ/mol, reaction energy +29 ± 2 kJ/mol
2. CC1=NC=CCC1; activation energy 226 ± 2 kJ/mol, reaction energy -48 ± 2 kJ/mol
3. CC1=CCC=CN1; activation energy 252 ± 2 kJ/mol, reaction energy -47 ± 2 kJ/mol
4. CC1C=NC=CC1; activation energy 294 ± 9 kJ/mol, reaction energy -28 ± 2 kJ/mol
5. CC1C=CC=CN1; activation energy 326 ± 2 kJ/mol, reaction energy -31 ± 2 kJ/mol
6. CC1CC=CC=N1; activation energy 397 ± 2 kJ/mol, reaction energy -34 ± 2 kJ/mol